Computed reactions, easiest found (electronic energies, gas phase; relative to separate molecules; ±3 kJ/mol)

reaction, barrier, reaction energy (kJ/mol)
C=CCOP(=O)(O)O.CN>>C=CCOP(O)(O)(O)NC,135,48
C=CCOP(=O)(O)O.CN>>CNCCCOP(=O)(O)O,193,-84